Lowest calculated barriers found (gas phase, no zero-point energy; relative to separate molecules; products apart, ions in contact; machine-learned potential)

Reactant: CC/C(N=O)=C(\C)NC
Product: CCC(=N/O)/C(C)=N/C
Reaction energy: -7 ± 1 kcal/mol
Barrier: 1 ± 1 kcal/mol

Reactant: CC/C(N=O)=C(\C)NC
Product: CC/C(=N/OC)C(C)=N
Reaction energy: -3 ± 1 kcal/mol
Barrier: 64 ± 1 kcal/mol

Reactant: CC/C(N=O)=C(\C)NC
Product: CCC1=NOCNC1C
Reaction energy: -12 ± 1 kcal/mol
Barrier: 84 ± 1 kcal/mol

Reactant: CC/C(N=O)=C(\C)NC
Product: C.C=C(N=O)C(=C)NC
Reaction energy: 33 ± 1 kcal/mol
Barrier: 87 ± 1 kcal/mol

* * *

Reactant: B1CC=COC1.C[C@]12CC[C@H]1S2
Product: C=C1CCC1[SH+][BH-]1CC=COC1
Reaction energy: -11 ± 1 kcal/mol
Barrier: 40 ± 1 kcal/mol

* * *

Reactant: COC1=CCC(O)(N(F)Cl)C1
Product: COC1=CCC(=O)C1.FNCl
Reaction energy: 14 ± 1 kcal/mol
Barrier: 48 ± 1 kcal/mol

Reactant: COC1=CCC(O)(N(F)Cl)C1
Product: COC1=CCN(Cl)C(=O)C1.F
Reaction energy: -48 ± 1 kcal/mol
Barrier: 49 ± 1 kcal/mol

Reactant: COC1=CCC(O)(N(F)Cl)C1
Product: COC1=CCN(F)C(O)(Cl)C1
Reaction energy: -24 ± 1 kcal/mol
Barrier: 51 ± 1 kcal/mol

Reactant: COC1=CCC(O)(N(F)Cl)C1
Product: CO[C@]1(F)C[C@]2(O)C[C@H]1N2Cl
Reaction energy: -34 ± 1 kcal/mol
Barrier: 52 ± 2 kcal/mol

Reactant: COC1=CCC(O)(N(F)Cl)C1
Product: C=C/C(C/C(O)=N/F)=[O+]/C.[Cl-]
Reaction energy: 6 ± 1 kcal/mol
Barrier: 56 ± 1 kcal/mol

Reactant: COC1=CCC(O)(N(F)Cl)C1
Product: COC1=CCC(O)(Cl)N(F)C1
Reaction energy: -26 ± 1 kcal/mol
Barrier: 58 ± 1 kcal/mol

Reactant: COC1=CCC(O)(N(F)Cl)C1
Product: C=C(CCC(=O)N(F)Cl)OC
Reaction energy: 6 ± 1 kcal/mol
Barrier: 59 ± 1 kcal/mol

Reactant: COC1=CCC(O)(N(F)Cl)C1
Product: C/C=C(\CC(=O)N(F)Cl)OC
Reaction energy: 10 ± 1 kcal/mol
Barrier: 86 ± 1 kcal/mol